Computed reactions and their energies (gas phase, electronic energies; products apart)

product, reaction energy (kJ/mol)

CC#CC1(C)OCSNO1
C=O.CC#CC(C)=O.N=S	+55 ± 9
CC=C=C(C)ONSC=O	-22 ± 3
CC=C=C(C)OCSN=O	+4 ± 3
CC1=C=C(C)SCO1.N=O	+121 ± 9
C=C=C=C(C)OCSNO	+66 ± 3